Calculated reactions (gas phase, electronic energies; relative to the pair in contact; products in contact; from a machine-learned potential, ±0.8 kcal/mol)

C=CC/[CH:1]=C\C#N.C[O-:2] → C=CC/[C-:1]=C\C#N.C[OH:2] (hydrogen transfer between molecules): broken C1–H3; formed H3–O2; Ea = 3 kcal/mol   reaction energy +2 kcal/mol

C=[CH:2][CH2:1]/C=C\C#N.C[O-:3] → C=[CH:2][O:3]C.N#C[CH-]C=[CH2:1] (substitution at carbon): broken C1–C2; formed C2–O3; Ea = 21 kcal/mol   reaction energy -6 kcal/mol

---

C[O-:2].N#Cc1ccc(/C=[CH:1]/C#N)cc1 → C[O:2][CH:1](C#N)[CH-]c1ccc(C#N)cc1 (addition): formed C1–O2; Ea = 9 kcal/mol   reaction energy -9 kcal/mol

C[O-:2].N#C/C=C/c1ccc(C#N)c[cH:1]1 → C[O:2][CH:1]1C=C(C#N)C=C[C-]1/C=C/C#N (addition): formed C1–O2; Ea = 10 kcal/mol   reaction energy -4 kcal/mol

---

C[O-:2].N#C/[CH:1]=C/c1ccccc1 → C[OH:2].N#C/[C-:1]=C/c1ccccc1 (hydrogen transfer between molecules): broken C1–H3; formed H3–O2; Ea = 1 kcal/mol   reaction energy -3 kcal/mol